Calculated reaction energies (gas phase, electronic energies; reactants and products apart; from a machine-learned potential, ±0.7 kcal/mol)

Start: BC(NC(O)O)C(=S)CN

| product | reaction energy (kcal/mol) |
|---|---|
| B[C@@H]1N[C@@H](O)O[C@]1(S)CN | -7.1 |
| B/C(NC(O)O)=C(\S)CN | -3.1 |

---

Start: C=NC1=NC1.C[SiH2]C#CF

| product | reaction energy (kcal/mol) |
|---|---|
| C[SiH2]C1=C(F)N2CC2=NC1 | -59.9 |
| C[SiH2]C1=C(F)CN=C=NC1 | -72.9 |
| C[SiH](C#CF)C/N=C1/CN1 | -32.3 |
| C=NC1=CN1/C(=C/F)[SiH2]C | -7.1 |

---

Start: CO[C@@]1(N)CO[C@@](C)(F)S1

| product | reaction energy (kcal/mol) |
|---|---|
| COC(=N)COC(C)(F)S | +5.9 |
| C=C1OCC(N)(OC)S1.F | +19.8 |
| CC1(F)OCC(=N)S1.CO | +11.6 |
| C=C(F)OCC(N)(S)OC | +26.0 |
| COC(=N)SC(C)(F)OC | +10.6 |